Isomers, calculated energies in kcal/mol (electronic energies, gas phase; best shapes found)

| isomer | energy |
|---|---|
| C=NOC(=C)/C(F)=N/CC | 0 |
| C=NO/C(C)=C(F)\N=C\C | 3 ± 1 |
| C=NO/C(C)=C(\F)N1CC1 | 26 ± 1 |
| C=C=C(F)N(CC)CN=O | 39 ± 1 |

---

| isomer | energy |
|---|---|
| C/C=C1/CN[SiH2]C1P | 0 |
| C/C=C1\CN[SiH2]C1P | 0 |
| [SiH3]NCC1=CCPC1 | 2 ± 1 |
| CC1[SiH2]NC/C1=C/P | 3 ± 1 |
| C/C=C(\C=P)CN[SiH3] | 21 ± 1 |
| C=C/C(=C\P)CN[SiH3] | 24 ± 1 |

---

| isomer | energy |
|---|---|
| C=C(NC)C(=C=S)CC=S | 0 |
| C=CSC(=C=S)C(=C)NC | 2 ± 1 |
| C/N=C(/C)C#CSC1CS1 | 9 ± 1 |
| C=C(C#CSC1CS1)NC | 14 ± 1 |
| C=C(C#CSC(=C)S)NC | 15 ± 1 |

---

| isomer | energy |
|---|---|
| C/N=C1\SC(C#N)=CC1O | 0 |
| C/N=C(C=O)\C=C(/S)C#N | 15 ± 1 |
| C/N=C1/[C@H](O)[C@@H]1C(=S)C#N | 44 ± 1 |

---

| isomer | energy |
|---|---|
| NCOCC#C/C=C/S | 0 |
| NCOC=C=CC1CS1 | 0 |
| C=CC#CC(S)OCN | 2 ± 1 |
| NCOC=C=C=CCS | 4 ± 1 |
| NC/[O+]=C/C#CCC[S-] | 42 ± 2 |

---

| isomer | energy |
|---|---|
| C=C(S)C(=O)CC=O | 0 |
| CC1OCC(=S)C1=O | 3 ± 1 |
| CC1OCC(=C=O)S1 | 9 ± 1 |
| C=COCC1SC1=O | 21 ± 1 |
| C=COCC(S)=C=O | 22 ± 1 |
| C=COCC(=S)C=O | 24 ± 1 |

---

| isomer | energy |
|---|---|
| CC[C@H]1C[C@](C)(C=O)S1 | 0 |
| C/C=C/CC(C)(S)C=O | 5 ± 1 |
| CCC(=S)C/C(C)=C\O | 8 ± 1 |

---

| isomer | energy |
|---|---|
| NC1=C(C=O)CCP1 | 0 |
| NC1=PCCC1C=O | 6 ± 1 |
| N=C1PCC/C1=C/O | 6 ± 1 |
| C/C=C(/C=O)C(N)=P | 21 ± 1 |
| N[C@H]1P2CC[C@@]12C=O | 23 ± 1 |
| N=C1[PH2+]CC/C1=C\[O-] | 46 ± 1 |

---

| isomer | energy |
|---|---|
| C=C1C=CCOCC1 | 0 |
| C=CCC(=C)CC=O | 1 ± 1 |
| C[C@]12C=CCO[C@H]1C2 | 7 ± 1 |
| C=CC(=C)/C=C\CO | 10 ± 1 |

---

| isomer | energy |
|---|---|
| N=NCC(=O)C(=O)C=C=O | 0 |
| N=NCC1(O)C(=O)C1=C=O | 43 ± 1 |
| N=NCC1(O)OC1=C=C=O | 49 ± 1 |